Calculated reaction energies (gas phase, no zero-point energy; relative to separate molecules; ±0.09 eV)

Start: NC1CC1=C=O.S=C[C@]12C[C@H]1C2

| product | reaction energy (eV) | kind |
|---|---|---|
| N[C@@H]1C[C@]1(C#[O+])C1CC(=C[S-])C1 | -0.68 |  |